Isomers, calculated energies in kcal/mol (electronic energies, gas phase; best shapes found; ±0.6 kcal/mol)

CC/N=C/C(=C/C(C)=O)CN < C=C(/C=C(C)\C=N\CC)ON < C=C(/C=C(/C)ON)/C=N/CC
0.0, 47.9, 49.5

C[C@H]1CC(=O)[C@H](C)[C@H]1S < CC(C)[C@@H]1SC(=O)[C@@H]1C < C[C@H]1C=C(O)[C@H](C)[C@H]1S < CC[C@@H](S)[C@@H](C)C=C=O < CC(=C=O)C(S)C(C)C < C=C[C@@H](S)[C@@H](C)CC=O < C/C=C(/O)CC(C)C=S < C=C[C@H](S)[C@@H](C)C(=C)O
0.0, 3.0, 11.0, 22.7, 23.4, 25.6, 27.8, 30.6

COC1=NC(C)=CNCC1=N < COC1=C(N)CN=CC(C)=N1 < COC1=NC(C)=CN2CC12N < CO[C@H]1N=C(C)[C@@H]2[C@@H]3N2[C@@]13N
0.0, 5.9, 12.5, 33.5

C=N/C(O)=N/C < CN=C=NCO < C=[NH+]/C([O-])=N/C
0.0, 5.9, 14.8

C=C1SC1(C)OCC < CCOC(C)=C=CS < C#CC(C)(S)OCC
0.0, 6.8, 13.1

C=C1C(=O)OC/C1=N\O < CC(=C=O)/C(C=O)=N/O < CC(=C=O)/C(C=O)=[NH+]/[O-] < CC(=C=O)/C(=C/O)N=O
0.0, 19.0, 28.2, 37.8